Isomers, calculated energies in kcal/mol (electronic energies, gas phase; best shapes found; machine-learned potential, ±0.6 kcal/mol)

isomer,energy
CC1=C(C=N)CC=CC1,0.0
C=NC1=C(C)CC=CC1,7.3
C=C1CC[C@@H]2C[C@]12C=N,13.2
C[C@@H]1C=C[C@@H]2C[C@]12C=N,14.2
C[C@@]12C[C@@H]1CCC2=C=N,21.2

isomer,energy
NCc1ccco1,0.0
CNc1ccco1,3.6
N=C1CC=CCO1,7.2
C/N=C1\C=CCO1,8.9
C1=CC2(CN2)OC1,30.2
O=CC/C=C1\CN1,41.4
OC/C=C\C1=NC1,44.8
[CH2-]/[NH+]=C1\C=CCO1,51.2
NCC1=C=CCO1,65.8

isomer,energy
CC1(C=O)CCC(=O)O1,0.0
C=C1OC(CC)OC1=O,11.0
C/C=C1\OC(=O)C(C)O1,12.6
CCC(=O)OC(C)=C=O,28.0
C/C=C(\O)OC(C)=C=O,52.7
C/C=C(/O)OC(C)=C=O,55.1

isomer,energy
NC[C@@H]1SCO[C@]1(N)CF,0.0
N=C(CF)OCSCCN,6.2
N=C(CF)C(CN)SCO,7.5
NCC(SCO)/C(N)=C\F,13.4
NC[C@@H]1SCO[C@]1([NH3+])[CH-]F,69.3

isomer,energy
C=C(C)C(=C)CN,0.0
C=C/C=C(/C)CN,0.4
CC(CN)=C1CC1,18.9
[CH2-]C1=C(C)C[NH2+]C1,49.1

isomer,energy
C[C@@H]1O[C@@H]2CC[C@H]1CN2,0.0
CNC1CCC=C(C)O1,7.2
C/N=C/CCCC(C)=O,8.1
CN/C=C/CCC(C)=O,12.1
C/N=C/CC/C=C(/C)O,12.9
CC/C=C(/C)O/C=N/C,21.7
CC/C=C(/C)O/C=N\C,23.1
CO/C(C)=C\CCC=N,28.9
C=C=CCCC(O)NC,40.6